Loss of hydrogen sulfide: 6 computed examples (gas phase, electronic energies; closed-shell steps only)

(barrier; kJ/mol)
CC1=CSC(N)(S)CC1>>CC1=CSC(=N)CC1.S  148 ± 3
C/C=C/C(S)O[SiH2]P>>C=C/C=C/O[SiH2]P.S  239 ± 3
N/N=C\SS>>N=NC=S.S  189 ± 1
S[C@H]1CC[C@@H]1Cl>>ClC1C=CC1.S  332 ± 9
S[C@H]1CC[C@@H]1Cl>>ClC1=CCC1.S  327 ± 2
CCC(S)C#CCP>>C/C=C/C#CCP.S  255 ± 9